Computed reactant, transition state and product (gas phase, electronic energies; machine-learned potential, ±3 kJ/mol)

CO/C(CC(=O)F)=N/N → COC1=NNC(O)(F)C1

Reactant (Å):
C 2.10 -1.48 0.12
O 1.24 -0.60 0.84
C 0.07 -0.31 0.24
C -0.78 0.60 1.08
C -0.81 2.00 0.57
O -0.53 2.41 -0.51
F -1.27 2.84 1.51
N -0.23 -0.81 -0.89
N -1.50 -0.38 -1.37
H 2.99 -1.57 0.73
H 1.62 -2.45 -0.02
H 2.34 -1.06 -0.85
H -1.81 0.24 1.04
H -0.44 0.60 2.11
H -1.41 0.60 -1.65
H -1.64 -0.91 -2.22

Transition state (Å), 142 kJ/mol above it:
C 1.73 -2.11 0.11
O 1.22 -1.04 0.92
C 0.28 -0.30 0.35
C -0.30 0.84 1.12
C -1.12 1.53 0.05
O -0.59 2.54 -0.61
F -2.43 1.71 0.45
N -0.17 -0.53 -0.83
N -1.11 0.51 -1.12
H 2.49 -2.59 0.72
H 0.93 -2.81 -0.13
H 2.15 -1.71 -0.81
H -0.91 0.47 1.95
H 0.47 1.50 1.50
H -0.68 1.58 -1.56
H -2.00 0.12 -1.40

Product (Å), at -2 kJ/mol:
C 1.33 -2.48 0.40
O 1.09 -1.22 1.04
C 0.35 -0.37 0.33
C 0.05 0.98 0.89
C -0.97 1.45 -0.14
O -0.87 2.78 -0.46
F -2.25 1.23 0.37
N -0.12 -0.61 -0.83
N -0.76 0.58 -1.28
H 1.95 -3.04 1.08
H 0.38 -2.99 0.22
H 1.83 -2.32 -0.56
H -0.37 0.95 1.89
H 0.92 1.62 0.87
H -0.94 2.86 -1.41
H -1.65 0.32 -1.69

Bond lengths, start to saddle to product (Å; atoms in order): N9–H15 1.02, 1.23, 2.29; C5–N9 3.15, 1.55, 1.45; O6–H15 2.32, 1.35, 0.96


C[BH2-][NH2+]CCBr → CBNCCBr.[H][H] (loss of hydrogen)

Reactant (Å):
C -0.19 2.21 0.80
Br -1.38 3.53 0.05
C -0.19 0.97 -0.07
N 0.69 -0.08 0.47
H -0.55 2.00 1.81
H 0.79 2.67 0.85
H 0.15 1.19 -1.07
H -1.19 0.55 -0.14
H 0.37 -0.38 1.39
H 1.63 0.28 0.59
C -0.64 -2.12 -0.55
B 0.81 -1.43 -0.48
H -0.55 -3.10 -1.03
H -1.07 -2.31 0.44
H -1.38 -1.56 -1.13
H 1.23 -1.00 -1.53
H 1.64 -2.10 0.11

Transition state (Å), 163 kJ/mol above it:
C -0.26 2.13 0.96
Br -1.68 3.40 0.60
C -0.65 0.75 0.48
N 0.41 -0.20 0.78
H -0.09 2.16 2.04
H 0.62 2.50 0.45
H -0.81 0.77 -0.59
H -1.59 0.45 0.94
H 0.52 -0.41 1.76
H 1.50 -0.25 -0.05
C -0.23 -1.77 -1.37
B 0.77 -1.43 -0.18
H 0.20 -2.52 -2.03
H -1.15 -2.19 -0.96
H -0.50 -0.91 -1.99
H 1.87 -0.85 -0.75
H 1.25 -2.31 0.46

Product (Å), at -17 kJ/mol:
C -0.64 1.78 0.85
Br -2.01 3.12 0.51
C -1.27 0.40 0.95
N -0.25 -0.61 1.18
H -0.15 2.06 1.77
H 0.06 1.83 0.02
H -1.79 0.17 0.02
H -2.01 0.39 1.75
H 0.01 -0.72 2.15
H 3.41 -0.35 -1.17
C 0.02 -1.27 -1.32
B 0.39 -1.38 0.21
H 0.80 -1.67 -1.96
H -0.89 -1.85 -1.52
H -0.19 -0.25 -1.64
H 3.49 -0.20 -1.90
H 1.21 -2.15 0.61

Changing bonds at start, saddle and product (Å; atoms numbered as listed): N4–H10 1.01, 1.37, 4.36; B12–H16 1.21, 1.37, 3.93; H10–H16 2.51, 0.99, 0.74


C=C(OC(C)(C)N)C(C)O → CC(=O)C(C)O.CC(C)=N

Reactant (Å):
C 0.13 -1.02 1.62
C 0.57 -0.62 0.43
O 0.61 0.67 -0.01
C -0.62 1.48 -0.08
C -0.25 2.52 -1.12
C -0.90 2.12 1.26
N -1.76 0.74 -0.53
C 1.11 -1.56 -0.63
C 1.48 -2.94 -0.15
O 0.17 -1.63 -1.72
H -0.24 -0.32 2.36
H 0.16 -2.06 1.89
H 0.66 3.03 -0.83
H -1.06 3.24 -1.23
H -0.07 2.03 -2.08
H -1.29 1.40 1.97
H -1.65 2.90 1.13
H 0.01 2.57 1.66
H -1.54 0.26 -1.39
H -2.03 0.05 0.16
H 1.98 -1.07 -1.06
H 0.60 -3.47 0.23
H 2.22 -2.89 0.65
H 1.88 -3.51 -0.98
H -0.55 -2.19 -1.42

Transition state (Å), 110 kJ/mol above it:
C -0.48 -1.13 1.36
C 0.61 -0.64 0.62
O 1.05 0.53 0.71
C -0.96 1.69 -0.18
C -0.24 2.36 -1.30
C -1.09 2.40 1.12
N -1.61 0.59 -0.36
C 1.12 -1.49 -0.55
C 1.81 -2.76 -0.10
O 0.06 -1.78 -1.47
H -0.70 -0.64 2.30
H -0.75 -2.18 1.30
H 0.76 2.64 -0.96
H -0.77 3.27 -1.59
H -0.15 1.71 -2.16
H -1.44 1.73 1.89
H -1.80 3.22 1.00
H -0.13 2.82 1.41
H -1.43 0.14 -1.26
H -1.46 -0.21 0.47
H 1.81 -0.86 -1.10
H 1.11 -3.41 0.44
H 2.64 -2.53 0.57
H 2.20 -3.31 -0.96
H -0.52 -2.42 -1.05

Product (Å), at -26 kJ/mol:
C -0.56 -1.27 1.63
C 0.57 -0.66 0.85
O 1.20 0.29 1.24
C -1.20 1.70 -0.48
C -0.09 2.13 -1.39
C -1.39 2.52 0.76
N -1.95 0.69 -0.67
C 0.96 -1.33 -0.47
C 2.08 -2.32 -0.21
O -0.14 -1.92 -1.14
H -0.59 -0.82 2.62
H -0.45 -2.35 1.71
H 0.86 2.09 -0.85
H -0.24 3.16 -1.71
H -0.03 1.50 -2.27
H -2.25 2.16 1.32
H -1.54 3.57 0.51
H -0.49 2.45 1.38
H -1.69 0.20 -1.53
H -1.49 -1.06 1.10
H 1.32 -0.53 -1.12
H 1.74 -3.11 0.46
H 2.94 -1.83 0.24
H 2.39 -2.78 -1.15
H -0.33 -2.77 -0.73

Changing bonds at start, saddle and product (Å; atoms numbered as listed): O3–C4 1.47, 2.49, 3.28; N7–H20 1.01, 1.16, 2.53; C1–H20 2.82, 1.61, 1.09